Addition: 8 computed examples (electronic energies, gas phase; relative to the pair in contact; closed-shell steps only; machine-learned potential, ±3 kJ/mol)

(reaction energy; kJ/mol)
- C#CC/C=C/CCl.C=[NH2+] → C#CCCC(CCl)[NH+]=C: -92
- CC(=O)O/C=C/CCl.[C-]#N → CC([O-])(C#N)O/C=C/CCl: -21
- C#CC/C=C/CCl.C=[O+]C → C=C(/C=[O+]/C)C/C=C/CCl: -211
- CC(C)=[N+](C)C.O → CC(C[OH2+])N(C)C: +232
- C=CCCl.C=[O+]C → C[OH+]CC/C=C\Cl: -101
- Nc1ccc(/C=C/CCl)cc1.[NH4+] → N[C@H]1C=CC(/C=C/CCl)=C[C@@H]1[NH3+]: +117
- C=[NH2+].FC(F)(F)O/C=C/CCl → [NH3+]CC(/C=C/Cl)OC(F)(F)F: -104
- CC#[O+].CC(=O)C/C=C/CCl → CC(=O)CCC(CCl)CC#[O+]: -65